Isomers, calculated energies in kJ/mol (gas phase, no zero-point energy; best shapes found; from a machine-learned potential, ±1.5 kJ/mol)

isomer,energy
CCC1C=C(C)OC1=O,0
C=C1CC(CC)C(=O)O1,10
C=C=CC(CC)C(=O)O,107
C=C=CC(CC)=C(O)O,188

isomer,energy
C=C=C(C(=C)[SiH3])C(=O)ON,0
C=C1OC(ON)C#CC[SiH2]1,112
C=C=C=C(ON)OC(=C)[SiH3],197